Isomers by computed energy, kcal/mol (gas phase, electronic energies; best shapes found; from a machine-learned potential, ±0.6 kcal/mol)

C=C(C)/C=N/C(=O)CC(=O)O < C=C(C)C1NC(=O)C=C(O)O1 ≈ C=C(C)/C=N/C(=O)C=C(O)O < CC1=C=NC(=O)CC(O)(O)C1
0, 6, 6, 32

O=C/C=C/Cl < O=C=CCCl < OC=C=CCl < ClC1C=CO1
0, 1, 25, 27